Isomers, calculated energies in kcal/mol (electronic energies, gas phase; best shapes found; ±0.6 kcal/mol)

| isomer | energy |
|---|---|
| C/N=C/C1CSC1(C)C | 0 |
| C=C(/C=N/C)C(C)(C)S | 1 |
| C=C1C(NC)SC1(C)C | 2 |